Calculated reactions, lowest barriers found (gas phase, electronic energies; products apart; closed-shell steps only)

reactant: NCOC1=NN=CC1
product: C=N.O=C1CC=NN1
barrier: 97 ± 2 kJ/mol
reaction energy: 28 ± 2 kJ/mol

reactant: NCOC1=NN=CC1
product: NCOC1=CCN=N1
barrier: 178 ± 2 kJ/mol
reaction energy: 51 ± 2 kJ/mol

reactant: NCOC1=NN=CC1
product: NCOC1C=CN=N1
barrier: 192 ± 2 kJ/mol
reaction energy: 80 ± 2 kJ/mol

reactant: NCOC1=NN=CC1
product: NCOC1=NN[C]C1
barrier: 334 ± 2 kJ/mol
reaction energy: 142 ± 2 kJ/mol

reactant: O=C1OC2OSB12
product: O=COC(=O)[B-]#[S+]
barrier: 117 ± 9 kJ/mol
reaction energy: -267 ± 2 kJ/mol

reactant: CC/C(NN)=C(/C)OC
product: CC/C=C(/C)OC.N=N
barrier: 339 ± 9 kJ/mol
reaction energy: 72 ± 3 kJ/mol

reactant: C[C@H](CO)[C@H](C)CF
product: C=C(C)C(C)CO.F
barrier: 264 ± 2 kJ/mol
reaction energy: 39 ± 2 kJ/mol

reactant: C[C@H](CO)[C@H](C)CF
product: C=C(C)C(C)CF.O
barrier: 303 ± 2 kJ/mol
reaction energy: 40 ± 2 kJ/mol

reactant: C[C@H](CO)[C@H](C)CF
product: C[C@@H]1C[C@@]1(C)CO.F
barrier: 341 ± 2 kJ/mol
reaction energy: 67 ± 2 kJ/mol

reactant: C[C@H](CO)[C@H](C)CF
product: C=O.CCC(C)CF
barrier: 388 ± 2 kJ/mol
reaction energy: 77 ± 2 kJ/mol

reactant: C[C@H](CO)[C@H](C)CF
product: C=CC(C)CO.CF
barrier: 391 ± 2 kJ/mol
reaction energy: 106 ± 2 kJ/mol

reactant: C[C@H](CO)[C@H](C)CF
product: CC(CF)C1CC1.O
barrier: 420 ± 3 kJ/mol
reaction energy: 70 ± 2 kJ/mol